[1,3] hydrogen shift: 15 computed examples (gas phase, electronic energies; closed-shell steps only; ±0.6 kcal/mol)

(reaction energy, barrier; kcal/mol)
C[C@H](/C=C\O)C(=O)[C@@H](C)PN | C[C@H](CC=O)C(=O)[C@@H](C)PN | -10 | 67
OC(=S)C(O)Br | O=C(S)C(O)Br | -1 | 32
CC(CF)/C(O)=C\S | C[C@@H](CF)[C@H](O)C=S | 1 | 66
Nc1ccc(C(Br)C[O-])cc1 | Nc1ccc([C-](Br)CO)cc1 | 9 | 31
BPC(N)(CCl)OCC | [BH2-]=PC([NH3+])(CCl)OCC | 13 | 35
CN(N)C(=O)[SiH3] | CN(N)C(O)=[SiH2] | 34 | 56
C/N=C(\N)C(C)C(C)=O | C=C(O)C(C)/C(N)=N/C | 10 | 73
O=C1CC=C1CCl | OC1=CC=C1CCl | 49 | 95
CC1(N)CCNCP1N | CC1([NH3+])[CH-]CNCP1N | 71 | 74
C=C(N)C(CO)CCOC | [CH-]=C([NH3+])C(CO)CCOC | 64 | 75
CC(=O)[C@@H](C)[C@](C)(N)Cl | C/C(O)=C(/C)C(C)(N)Cl | 14 | 71
CC1(F)CC(=N)CCS1 | CC1(F)CC(N)=CCS1 | 3 | 66
C=C(O)SC(C)N(C)CC | CCN(C)C(C)SC(C)=O | -18 | 54
CCC(=O)CC(Cl)CO | CC/C(O)=C/C(Cl)CO | 10 | 68
C=CCC(Br)C[O-] | C=CC[C-](Br)CO | 18 | 36